Computed reactions, easiest found (gas phase, no zero-point energy; relative to separate molecules; products apart, ions in contact; closed-shell steps only)

reaction, barrier, reaction energy (kcal/mol)
C=C(C#CCF)CC>>C=C=C(F)C(=C)CC,66.4 ± 0.6,-0.3 ± 0.6
C=C(C#CCF)CC>>CCC(C)=C=C=CF,68.5 ± 0.6,7.4 ± 0.6
C=C(C#CCF)CC>>CC1(C#CCF)CC1,78.2 ± 2.1,7.3 ± 0.6
C=C(C#CCF)CC>>C=C=C=C(CC)CF,82.1 ± 0.6,7.0 ± 0.6
CCCOC(C)=C=CC=O>>CC#CCC=O.CCC=O,53.3 ± 0.4,7.4 ± 0.4
CCCOC(C)=C=CC=O>>CCCOC(C)=C=C=CO,71.0 ± 0.5,17.0 ± 0.4
NC1=C(N=O)C1>>C=C(N)C#[N+][O-],16.3 ± 0.5,-35.5 ± 0.4
NC1=C(N=O)C1>>N=C1C/C1=N/O,18.9 ± 0.5,-10.2 ± 0.4
NC1=C(N=O)C1>>NC1=CC/1=N\O,36.8 ± 0.4,-13.1 ± 0.4
C#CN1NC1C.OC1BCN=N1>>C=C(N1CBC(O)=N1)N1NC1C,14.7 ± 0.8,-67.6 ± 0.8
CC1(C)CC(=O)SNN1>>CC(C)(CC(O)=S)N=N,35.6 ± 0.6,4.3 ± 0.6
CC1(C)CC(=O)SNN1>>CC(C)(CC(=O)S)N=N,36.1 ± 0.6,2.7 ± 0.6
CC1(C)CC(=O)SNN1>>CC(C)(CC(=O)[S-])[NH+]=N,41.1 ± 2.1,26.9 ± 0.6
CC1(C)CC(=O)SNN1>>CC1(C)C=C(O)SNN1,69.4 ± 0.6,15.8 ± 0.6
CC=C=C(CC)O[SiH3]>>C/C=C\[C-](CC)[O+]=[SiH2],38.2 ± 0.6,26.9 ± 2.1
CC=C=C(CC)O[SiH3]>>CCC#CCC.O=[SiH2],50.6 ± 0.6,27.2 ± 0.6
CC=C=C(CC)O[SiH3]>>C=C.CCC#CO[SiH3],62.1 ± 0.6,37.2 ± 0.6
CC=C=C(CC)O[SiH3]>>C=CC#CCC.O[SiH3],73.0 ± 0.7,14.8 ± 0.6
CC=C=C(CC)O[SiH3]>>CC=C=C=CC.O[SiH3],75.8 ± 0.6,22.7 ± 0.6
COc1ccc(C(C)C(=O)[O-])cc1>>COc1ccc(/C(C)=C(\[O-])O)cc1,52.9 ± 0.5,13.2 ± 0.5
COc1ccc(C(C)C(=O)[O-])cc1>>COc1[c-]cc(C(C)C(=O)O)cc1,83.0 ± 0.6,46.2 ± 0.6
COc1ccc(C(C)C(=O)[O-])cc1>>CO/C([O-])=C/c1ccc(OC)cc1,89.2 ± 0.6,24.9 ± 0.5
NCC(O)CCl>>NCC(Cl)CO,56.5 ± 0.4,1.1 ± 0.4
NCC(O)CCl>>C=CO.C=[NH2+].[Cl-],63.3 ± 0.4,25.7 ± 0.5
NCC(O)CCl>>C=C(O)CN.Cl,66.7 ± 0.4,14.2 ± 0.4
NCC(O)CCl>>OC1C[NH2+]C1.[Cl-],67.0 ± 0.4,18.0 ± 0.4
NCC(O)CCl>>NC/C=C/Cl.O,75.2 ± 0.4,17.8 ± 0.4
NCC(O)CCl>>N/C=C/CCl.O,78.0 ± 0.4,11.2 ± 0.4
NCC(O)CCl>>N=CC(O)CCl.[H][H],83.6 ± 0.4,33.0 ± 0.4
NCC(O)CCl>>NCC(=O)CCl.[H][H],92.0 ± 0.4,26.9 ± 0.4
NCC(O)CCl>>CN.O=CCCl,101.6 ± 0.4,21.8 ± 0.4
C=CC(OC)/C(O)=C(/O)S>>CO[C@@H]1[C@H](C)[C@]1(O)C(O)=S,22.7 ± 0.7,-6.0 ± 0.7
C=CC(OC)/C(O)=C(/O)S>>CO[C@@H]1C(=O)[C@@](O)(S)[C@@H]1C,36.6 ± 0.7,-7.1 ± 0.7
C=CC(OC)/C(O)=C(/O)S>>C=C/C=C(\O)C(=O)S.CO,39.5 ± 0.7,-6.3 ± 0.7
C=CC(OC)/C(O)=C(/O)S>>C/C=C/C(O)=C(/O)S.C=O,43.1 ± 0.7,3.9 ± 0.7
C=CC(OC)/C(O)=C(/O)S>>CO[C@@H]1C(O)=C(O)S[C@@H]1C,52.2 ± 0.7,-17.2 ± 0.7
C=CC(OC)/C(O)=C(/O)S>>C=CC(OC)C(O)=C=O.S,54.0 ± 0.7,27.3 ± 0.7
C=CC(OC)/C(O)=C(/O)S>>CO[C@@H]1[C@H](C)[C@]1(O)C(=O)S,60.9 ± 0.8,-7.1 ± 0.7
NNC[SiH2]/C(CO)=C(\S)N=S>>NNC[SiH2]C(=C/O)/C(S)=N\S,11.8 ± 2.2,-22.4 ± 2.1
NNC[SiH2]/C(CO)=C(\S)N=S>>C=C([SiH2]CNN)/C(S)=N\SO,24.4 ± 2.1,-12.8 ± 2.1
NNC[SiH2]/C(CO)=C(\S)N=S>>NNC[SiH2]/C(CO)=C(\[S-])[NH+]=S,33.3 ± 2.1,2.9 ± 2.1
C1CC2(C1)CON2>>C=O.N=C1CCC1,36.7 ± 2.1,-29.2 ± 0.5
C1CC2(C1)CON2>>CCCC1=NOC1,65.8 ± 2.1,-17.9 ± 0.5
C=C(N)/C(CCC)=N/CC>>CCCC1=C(N)CN1CC,52.9 ± 0.7,21.9 ± 0.7